Loss of propene, calculated (gas phase, no zero-point energy; products apart; closed-shell steps only; ±0.6 kcal/mol)

barrier, reaction energy in kcal/mol
C=CCC(O)CC(=O)CS | C=CC.O=CCC(=O)CS | 47.5 | 17.9
CC(C)C/N=C\C=O | C=CC.C=NCC=O | 55.6 | 24.5
CO/C=C\NC(C)C | C=CC.COCC=N | 59.5 | 21.0
CCCC/C=C(\C)CC | C=CC.C=CC(C)CC | 61.9 | 25.3
CC(C)CC(=O)CCO | C=C(O)CCO.C=CC | 64.9 | 36.7
CCCOC(C)(O)CCCl | C=CC.CC(O)(O)CCCl | 72.1 | 14.2
CO/C=C\NC(C)C | C=CC.CO/C=C\N | 75.2 | 20.1
C/C=C/C(O)N(C)CO | C=CC.CN(C=O)CO | 76.7 | -1.8
C=C(C)C1(C)COCO1 | C=CC.CC1=COCO1 | 115.5 | 25.3